Calculated reactions (gas phase, electronic energies; relative to separate molecules; closed-shell steps only; machine-learned potential)

C#CC(C)(C)C.COC([SiH3])=S
- COC(=[SiH2])S/C=C/C(C)(C)C: activation energy 34 ± 1 kcal/mol  (addition)
- COC1(/C=C/C(C)(C)C)[SiH2]S1: activation energy 44 ± 2 kcal/mol
- COC(=S)[SiH2]/C=C/C(C)(C)C: activation energy 47 ± 1 kcal/mol  (addition)
- C=C([SiH2]C(=S)OC)C(C)(C)C: activation energy 51 ± 1 kcal/mol  (addition)
- C#CC(C)(C)CC([SiH3])=S.CO: activation energy 85 ± 1 kcal/mol

---

C=C/C(C)=[O+]/C(C)=O
- [CH2+]/C(=C/C)OC(C)=O: activation energy 58 ± 1 kcal/mol
- C=C[C]O/C(C)=[O+]\C: activation energy 100 ± 1 kcal/mol  ([1,4] shift of a group)